Calculated reactions, lowest barriers found (electronic energies, gas phase; reactants and products apart; closed-shell steps only)

reaction, barrier, reaction energy (kcal/mol)
CC1(F)CCSC1>>C=C1CCSC1.F  58 ± 1  19 ± 1
CC1(F)CCSC1>>CC1=CCSC1.F  60 ± 1  15 ± 1
CC1(F)CCSC1>>CC1=CSCC1.F  62 ± 1  14 ± 1
CC1(F)CCSC1>>C=C(F)CC.C=S  100 ± 1  48 ± 1
CC1(F)CCSC1>>C=C(C)CSCF  115 ± 1  24 ± 1
C=CP1CC1=O.NC1(N=S)ON2N3[BH-]1[S+]23>>C=CP1CC(=O)[N+]23OC(N)(N=S)[BH-](S2)N13  18 ± 2  -54 ± 2
COC1=CCC(C)(CN)CS1>>C=N.COC1=CCC(C)CS1  106 ± 1  23 ± 1
CNC(F)(F)Cl.[SiH3]C1CCO1>>C/N=C(\F)Cl.F.[SiH3]C1CCO1  44 ± 1  16 ± 1
C=CC(=N)CF.O=C1CNC1F>>N/C(=C\CN1CC(=O)C1F)CF  23 ± 1  -18 ± 1
C=CC(=N)CF.O=C1CNC1F>>C=CC(N)(CF)OC1=C(F)NC1  38 ± 1  5 ± 1
C=CC(=N)CF.O=C1CNC1F>>N=C(CF)[C@H]1CC(=O)CN[C@H]1F  59 ± 1  -49 ± 1
NC1CCCN1CF>>N=CCCCNCF  57 ± 1  12 ± 1
NC1CCCN1CF>>FCN1C=CCC1.N  69 ± 1  16 ± 1
NC1CCCN1CF>>NC1C[CH-]C[NH+]1CF  82 ± 1  76 ± 1
NC1CCCN1CF>>C=NC(N)CCCF  84 ± 1  15 ± 1
NC1CCCN1CF>>CCCN(C=N)CF  95 ± 1  3 ± 1
CCOC1(N)CC1=N>>C=C([NH-])C(=[NH2+])OCC  16 ± 1  -2 ± 1
CCOC1(N)CC1=N>>C=C(N)C(=N)OCC  16 ± 1  -37 ± 1
CCOC1(N)CC1=N>>CC=O.NC1=C(N)C1  60 ± 1  20 ± 1
CCOC1(N)CC1=N>>CCOC1=CC1=N.N  60 ± 1  24 ± 1
CCOC1(N)CC1=N>>CCOC(C)(N)C#N  75 ± 1  -40 ± 1
CCN(C=O)C(C)(N)NC>>CCN(C=O)C(C)=N.CN  48 ± 1  10 ± 1
CCN(C=O)C(C)(N)NC>>CCN(C=O)/C(C)=N/C.N  61 ± 1  7 ± 1
CCN(C=O)C(C)(N)NC>>CC.CNC(C)(N)N=C=O  94 ± 1  6 ± 1
CCN(C)N(S)C(=O)C(C)=O>>CC[NH+](C)N([S-])C(=O)C(C)=O  27 ± 1  8 ± 1
CCN(C)N(S)C(=O)C(C)=O>>C=NCC.CC(=O)/C(O)=N\S  52 ± 1  2 ± 1
CCN(C)N(S)C(=O)C(C)=O>>CC(O)=C=O.CCN(C)N=S  58 ± 1  42 ± 1
CCN(C)N(S)C(=O)C(C)=O>>C/C=N\C.CC(=O)/C(O)=N\S  62 ± 1  2 ± 1
CCN(C)N(S)C(=O)C(C)=O>>C=C.CNN(S)C(=O)C(C)=O  76 ± 1  23 ± 1
NC1CCC1.OC1=CNC1>>N[C@H]1CC[C@H]1C1(O)CNC1  87 ± 1  -32 ± 1
C=CC1=CC1CC#N>>C=C=NC1C=C1C=C  54 ± 1  29 ± 1
C=CC1=CC1CC#N>>C=C=NC1(C=C)C=C1  58 ± 1  34 ± 1
C=CC1=CC1CC#N>>C/C=C1C=C/1CC#N  68 ± 1  9 ± 1
C=CC1=CC1CC#N>>C1=C2[C@H]3C(=NC1)C[C@@H]23  68 ± 1  51 ± 1
C=CC1=CC1CC#N>>C=CC(=C)/C=C/C#N  70 ± 1  -29 ± 1
C=C=C(C)C(Cl)=C(C)C>>C=C/C(C)=C(/Cl)C(=C)C  30 ± 1  -13 ± 1
C=C=C(C)C(Cl)=C(C)C>>C#C/C(C)=C(/Cl)C(C)C  52 ± 1  0 ± 1
C=C=C(C)C(Cl)=C(C)C>>C=C(C)C1(Cl)C(C)=C1C  57 ± 1  9 ± 1
C=C=C(C)C(Cl)=C(C)C>>C#CC(C)=C=C(C)C.Cl  61 ± 1  30 ± 1